Computed reactions, easiest found (gas phase, electronic energies; reactants and products apart; closed-shell steps only; machine-learned potential)

**CCCCC(CCC)NSC**

| product | barrier (kcal/mol) | reaction energy (kcal/mol) |
|---|---|---|
| C.CCCCC(CCC)N=S | 72.0 ± 2.2 | 28.9 ± 2.1 |
| CCC/C=C/CCC.CSN | 81.2 ± 0.8 | 18.7 ± 0.8 |
| CCCC(CCC)CNSC | 111.3 ± 0.8 | 2.4 ± 0.8 |


**CC(=O)OC(=O)C[Si](C)(C)C.Cl**

| product | barrier (kcal/mol) | reaction energy (kcal/mol) |
|---|---|---|
| CC(=O)O.C[Si](C)(C)CC(=O)Cl | 21.0 ± 0.8 | -3.6 ± 0.8 |
| C.C[Si](C)(C)CC(=O)OC(=O)Cl | 73.2 ± 0.8 | 6.5 ± 0.8 |


**CC[C@@H]1N[C@H]1C#CO**

| product | barrier (kcal/mol) | reaction energy (kcal/mol) |
|---|---|---|
| CCC(N)C=C=C=O | 37.2 ± 0.6 | -27.0 ± 0.6 |
| CCC1C=C=C(O)N1 | 53.9 ± 0.6 | -19.9 ± 0.6 |
| CC[C@@H]1N[C@H]1C=C=O | 61.9 ± 0.6 | -29.5 ± 0.6 |
| CCC(=N)C=C=CO | 77.0 ± 0.6 | -25.5 ± 0.6 |


**C/C(=N/O)C1(Cl)CCC=CS1**

| product | barrier (kcal/mol) | reaction energy (kcal/mol) |
|---|---|---|
| C=C(Cl)/C(C)=N\O.C=CC=S | 50.5 ± 0.8 | 37.6 ± 0.8 |
| C/C(N=O)=C(\Cl)CC/C=C\S | 51.2 ± 0.8 | 25.5 ± 0.8 |
| C/C(=[NH+]/[O-])C1(Cl)CCC=CS1 | 55.1 ± 0.8 | 8.1 ± 0.8 |
| C/C(=N/O)C1(Cl)CC=C[CH-][SH+]1 | 55.5 ± 0.8 | 49.4 ± 0.8 |
| C=C(NO)C1(Cl)CCC=CS1 | 65.9 ± 0.8 | 11.2 ± 0.8 |
| CC(=N/O)/C(Cl)=C\CCC=S | 71.1 ± 0.8 | 14.6 ± 0.8 |
| C[C@@H](N=O)[C@]1(Cl)CCC=CS1 | 78.8 ± 0.8 | 12.6 ± 0.8 |


**B.CSCF**

| product | barrier (kcal/mol) | reaction energy (kcal/mol) |
|---|---|---|
| C[S+](C)[BH2-]F | 16.5 ± 0.4 | -70.4 ± 0.3 |


**C=CO.CC(=O)OC(=O)C[Si](C)(C)C**

| product | barrier (kcal/mol) | reaction energy (kcal/mol) |
|---|---|---|
| CC(=O)OC(O)(CC=O)C[Si](C)(C)C | 21.0 ± 1.0 | -16.5 ± 1.0 |


**CP(C)CF.F**

| product | barrier (kcal/mol) | reaction energy (kcal/mol) |
|---|---|---|
| C.CP(F)CF | 64.6 ± 0.4 | -12.6 ± 0.4 |
| CF.CP(C)F | 66.6 ± 0.4 | -13.3 ± 0.4 |


**C=C(/C=C1\[SiH2]C1CC)CCC**

| product | barrier (kcal/mol) | reaction energy (kcal/mol) |
|---|---|---|
| CC/C=C1/C=C(CCC)C[SiH2]1 | 28.0 ± 0.8 | -42.4 ± 0.8 |
| CCCC1=C[C@@]2(C1)[SiH2][C@H]2CC | 42.5 ± 0.8 | 5.7 ± 0.8 |


**CN.O=C(O)CF**

| product | barrier (kcal/mol) | reaction energy (kcal/mol) |
|---|---|---|
| CNC(O)(O)CF | 29.9 ± 0.5 | -3.3 ± 0.5 |
| NCC(=O)CF.O | 73.7 ± 0.5 | 4.9 ± 0.5 |


**C=C1ON(CO)[C@@H](C)[C@@H]1C**

| product | barrier (kcal/mol) | reaction energy (kcal/mol) |
|---|---|---|
| CC(=O)[C@@H](C)[C@H](C)/N=C/O | 36.3 ± 2.1 | -44.6 ± 0.7 |
| C=C1ON[C@@H](C)[C@@H]1C.C=O | 45.1 ± 0.7 | 22.1 ± 0.7 |
| C/C=N\CO.CC1CC1=O | 51.9 ± 2.1 | 18.1 ± 0.7 |
| C[C@H]1[C@H](C)[C@@]2(C)OCN1O2 | 52.6 ± 0.7 | -10.8 ± 0.7 |


**NC(=O)CF.P**

| product | barrier (kcal/mol) | reaction energy (kcal/mol) |
|---|---|---|
| NC(O)(P)CF | 52.1 ± 0.4 | 5.8 ± 0.4 |
| N.O=C(P)CF | 59.7 ± 0.4 | 13.4 ± 0.4 |
| NC(CF)OP | 66.0 ± 0.4 | -0.8 ± 0.4 |
| NP.O=CCF | 71.3 ± 0.5 | 17.3 ± 0.4 |
| O=C(CF)NP.[H][H] | 85.5 ± 0.4 | 9.2 ± 0.4 |


**C=C(P)C(C)(O)CC**

| product | barrier (kcal/mol) | reaction energy (kcal/mol) |
|---|---|---|
| CC[C@@](C)(O)[C@@H]1CP1 | 55.3 ± 2.1 | -3.6 ± 0.6 |
| CCC(C)(O)C(C)=P | 67.6 ± 0.6 | -2.1 ± 0.6 |
| C=C(P)C(=C)CC.O | 70.3 ± 0.6 | 13.2 ± 0.6 |